Lowest calculated barriers found (gas phase, no zero-point energy; relative to separate molecules)

C1=C(Oc2ccccc2)CC1.S
- SC1(Oc2ccccc2)CCC1: activation energy 144 ± 4 kJ/mol   reaction energy -100 ± 4 kJ/mol
- SC1C=CC=C(OC2=CCC2)C1: activation energy 234 ± 4 kJ/mol   reaction energy 54 ± 4 kJ/mol
- SC1CC=CC=C1OC1=CCC1: activation energy 244 ± 4 kJ/mol   reaction energy 53 ± 4 kJ/mol
- SC1C=CC(OC2=CCC2)=CC1: activation energy 247 ± 4 kJ/mol   reaction energy 60 ± 4 kJ/mol
- S[C@@H]1C=CC=C[C@H]1OC1=CCC1: activation energy 265 ± 4 kJ/mol   reaction energy 61 ± 4 kJ/mol

FC(F)(F)C1=CCC1.S
- FC(F)(F)[C@@H]1CC[C@H]1S: activation energy 199 ± 3 kJ/mol   reaction energy -117 ± 3 kJ/mol
- FC(F)(F)C1(S)CCC1: activation energy 206 ± 3 kJ/mol   reaction energy -109 ± 3 kJ/mol
- C=C(CCS)C(F)(F)F: activation energy 316 ± 9 kJ/mol   reaction energy -115 ± 3 kJ/mol